Lowest calculated barriers found (gas phase, no zero-point energy; products apart; from a machine-learned potential, ±0.6 kcal/mol)

CCOCN1CCC[SiH2]1

| product | barrier (kcal/mol) | reaction energy (kcal/mol) | kind |
|---|---|---|---|
| C=NCCC[SiH2]OCC | 29.2 | -3.2 |  |
| CCO/C=N\CCC[SiH3] | 71.5 | 24.1 |  |
| C=C.OCN1CCC[SiH2]1 | 71.7 | 17.9 | loss of ethylene |
| C1=N[SiH2]CC1.C=O.CC | 92.4 | 28.9 |  |